Lowest calculated barriers found (gas phase, no zero-point energy; reactants and products apart; closed-shell steps only)

reactant: C=C=C1CC1Cl
product: C=C=C=CCCl
barrier: 188 ± 9 kJ/mol
reaction energy: -42 ± 2 kJ/mol

reactant: C=C=C1CC1Cl
product: C=C(Cl)C1=CC1
barrier: 261 ± 2 kJ/mol
reaction energy: -7 ± 2 kJ/mol

reactant: C=C=C1CC1Cl
product: C#CC1=CC1.Cl
barrier: 275 ± 2 kJ/mol
reaction energy: 128 ± 2 kJ/mol

reactant: C=C=C1CC1Cl
product: C=C=C1C=C1.Cl
barrier: 306 ± 2 kJ/mol
reaction energy: 159 ± 2 kJ/mol

reactant: C=C=C1CC1Cl
product: C=CC#CCCl
barrier: 327 ± 2 kJ/mol
reaction energy: -74 ± 2 kJ/mol

reactant: C=C=C1CC1Cl
product: CC#C/C=C/Cl
barrier: 403 ± 2 kJ/mol
reaction energy: -94 ± 2 kJ/mol


reactant: C#CC[SiH2]NC
product: C=C=C[SiH2]NC
barrier: 169 ± 2 kJ/mol
reaction energy: -12 ± 2 kJ/mol

reactant: C#CC[SiH2]NC
product: C=C1C[SiH]1NC
barrier: 233 ± 2 kJ/mol
reaction energy: 27 ± 2 kJ/mol

reactant: C#CC[SiH2]NC
product: CN1C=CC[SiH2]1
barrier: 354 ± 2 kJ/mol
reaction energy: -104 ± 2 kJ/mol


reactant: C[C@@H]1CO[C@@H]1C#CS
product: C[C@@H]1CO[C@@H]1C=C=S
barrier: 188 ± 2 kJ/mol
reaction energy: -60 ± 2 kJ/mol

reactant: C[C@@H]1CO[C@@H]1C#CS
product: CC1C=C=C(S)OC1
barrier: 245 ± 2 kJ/mol
reaction energy: -1 ± 2 kJ/mol

reactant: C[C@@H]1CO[C@@H]1C#CS
product: C=CC.O=CC#CS
barrier: 266 ± 2 kJ/mol
reaction energy: 26 ± 2 kJ/mol


reactant: C=CC1(CO)CCO1
product: C=CC(=C)CO.C=O
barrier: 252 ± 8 kJ/mol
reaction energy: 56 ± 1 kJ/mol

reactant: C=CC1(CO)CCO1
product: C=C.C=CC(=O)CO
barrier: 265 ± 1 kJ/mol
reaction energy: 18 ± 1 kJ/mol


reactant: C=CNC(F)F.N[C@@]1(Cl)O[C@H]1O
product: N[C@@]1(Cl)[C@@H](NC(F)F)CO[C@H]1O
barrier: 114 ± 4 kJ/mol
reaction energy: -171 ± 4 kJ/mol


reactant: CO/C=C/CN.NCC=S
product: COC(/C=C\N)SCCN
barrier: 63 ± 3 kJ/mol
reaction energy: -109 ± 3 kJ/mol

reactant: CO/C=C/CN.NCC=S
product: COCC(CN)S/C=C/N
barrier: 127 ± 3 kJ/mol
reaction energy: -105 ± 3 kJ/mol

reactant: CO/C=C/CN.NCC=S
product: CO/C=C/CN.N/C=C/S
barrier: 159 ± 9 kJ/mol
reaction energy: -17 ± 3 kJ/mol

reactant: CO/C=C/CN.NCC=S
product: CS[C@@H](CN)[C@H](C=O)CN
barrier: 200 ± 3 kJ/mol
reaction energy: -162 ± 3 kJ/mol

reactant: CO/C=C/CN.NCC=S
product: CO[C@@H](CN)[C@H](C=S)CN
barrier: 202 ± 3 kJ/mol
reaction energy: -87 ± 3 kJ/mol


reactant: COC(O)(O)C#CS/C=N/N
product: CO.N/N=C/SC#CC(=O)O
barrier: 174 ± 3 kJ/mol
reaction energy: -5 ± 3 kJ/mol

reactant: COC(O)(O)C#CS/C=N/N
product: COC(=O)C#CS/C=N/N.O
barrier: 176 ± 3 kJ/mol
reaction energy: -25 ± 3 kJ/mol

reactant: COC(O)(O)C#CS/C=N/N
product: C=O.N/N=C/SC=C=C(O)O
barrier: 202 ± 3 kJ/mol
reaction energy: 59 ± 3 kJ/mol


reactant: CCC1=C[C@@H]2C[C@H]12
product: CCC1=CCC=C1
barrier: 121 ± 9 kJ/mol
reaction energy: -192 ± 1 kJ/mol

reactant: CCC1=C[C@@H]2C[C@H]12
product: CC[C@@]12C=C[C@@H]1C2
barrier: 135 ± 1 kJ/mol
reaction energy: 7 ± 1 kJ/mol

reactant: CCC1=C[C@@H]2C[C@H]12
product: C=C1C=CC1CC
barrier: 261 ± 8 kJ/mol
reaction energy: -68 ± 1 kJ/mol

reactant: CCC1=C[C@@H]2C[C@H]12
product: C=C1C=C(CC)C1
barrier: 263 ± 8 kJ/mol
reaction energy: -82 ± 1 kJ/mol

reactant: CCC1=C[C@@H]2C[C@H]12
product: C/C=C1/C=CC1C
barrier: 268 ± 8 kJ/mol
reaction energy: -77 ± 1 kJ/mol

reactant: CCC1=C[C@@H]2C[C@H]12
product: C/C=C1/C=CCC1
barrier: 276 ± 2 kJ/mol
reaction energy: -190 ± 1 kJ/mol